[1,2] hydrogen shift, calculated reaction energy and barrier (gas phase, electronic energies; closed-shell steps only; machine-learned potential, ±2 kJ/mol)

reaction energy, barrier in kJ/mol
- CCN(C=N)C1(C)CN1 → CCN(C=N)C1(C)[CH-][NH2+]1: 201, 269
- CNC#COC → C/N=C\[C]OC: 52, 288
- FC1C=NNC1 → FC1C=[NH+][N-]C1: 81, 272
- FC1=CSCC1F → F[C@H]1CS[C][C@H]1F: 175, 281
- C[C@H]1[C@@H]2CC[C@@H]2C(=O)N1S → CC1C2CCC2C(=O)[NH+]1[S-]: 101, 208
- CN1CC12CN2C → CN1CC12[CH-][NH+]2C: 186, 260